Calculated reaction path (electronic energies, gas phase; machine-learned potential, ±3 kJ/mol)

CCC/N=C\C=N\CC → CC/C=N/C=C\NCC ([1,5] hydrogen shift)

23
reactant, positions in Å
C -1.289 -1.705 2.860
C 0.178 -1.453 2.547
C 0.358 -0.739 1.220
N 1.773 -0.495 0.980
C 2.157 0.308 0.069
C 1.367 1.110 -0.892
N 0.138 0.908 -1.148
C -0.473 1.764 -2.149
C -0.945 0.925 -3.324
H -1.408 -2.220 3.811
H -1.842 -0.767 2.918
H -1.756 -2.316 2.087
H 0.731 -2.393 2.519
H 0.634 -0.849 3.333
H -0.211 0.193 1.199
H -0.038 -1.345 0.401
H 3.234 0.448 -0.022
H 1.932 1.899 -1.405
H -1.329 2.251 -1.682
H 0.220 2.545 -2.488
H -1.451 1.548 -4.060
H -1.633 0.154 -2.985
H -0.100 0.438 -3.810

23
transition state, 127 kJ/mol above the reactant
C -1.378 -1.298 2.512
C 0.140 -1.212 2.451
C 0.633 -0.958 1.049
N 1.956 -0.649 0.921
C 2.395 -0.131 -0.210
C 1.537 0.548 -1.100
N 0.222 0.440 -1.009
C -0.567 1.550 -1.542
C -1.106 1.196 -2.916
H -1.723 -1.503 3.524
H -1.836 -0.364 2.183
H -1.751 -2.094 1.866
H 0.579 -2.142 2.823
H 0.504 -0.416 3.099
H 0.060 -0.025 0.213
H 0.243 -1.662 0.307
H 3.458 0.061 -0.286
H 1.969 1.356 -1.688
H -1.392 1.723 -0.851
H 0.023 2.471 -1.584
H -1.729 2.003 -3.302
H -1.701 0.286 -2.867
H -0.288 1.029 -3.615

23
product, -5 kJ/mol relative to the reactant
C -1.009 -1.190 2.944
C 0.471 -1.494 2.714
C 0.894 -1.120 1.332
N 1.791 -0.242 1.117
C 2.087 0.111 -0.213
C 1.192 0.473 -1.150
N -0.195 0.478 -1.037
C -0.900 1.528 -1.770
C -0.969 1.221 -3.254
H -1.324 -1.508 3.935
H -1.199 -0.120 2.857
H -1.632 -1.705 2.214
H 0.640 -2.565 2.853
H 1.097 -0.957 3.423
H -0.499 0.401 -0.077
H 0.397 -1.637 0.503
H 3.138 0.207 -0.438
H 1.570 0.813 -2.104
H -1.909 1.577 -1.364
H -0.437 2.508 -1.608
H -1.531 1.994 -3.777
H -1.451 0.259 -3.418
H 0.025 1.179 -3.699

Changing bonds at start, saddle and product (Å; atoms numbered as listed): C3–H15 1.09, 1.38, 2.50; N7–H15 2.48, 1.32, 1.01